Hydrogen transfer between molecules: 5 computed examples (electronic energies, gas phase; relative to the pair in contact; products in contact; ±0.7 kcal/mol)

(barrier, reaction energy; kcal/mol)
C=[N+]([O-])[O-].CC(=O)CCl>>C=C([O-])CCl.C[N+](=O)[O-]  20  +5
C=[N+]([O-])[O-].CC(=O)CCl>>C=C([O-])CCl.C=[N+]([O-])O  20  +17
CSS(=O)(=O)COC(F)(F)F.[Cl-]>>CSS(=O)([O-])=COC(F)(F)F.Cl  29  +20
C=C=CC1CCC1.C=[N+]([O-])[O-]>>C=[C-]C=C1CCC1.C[N+](=O)[O-]  32  +27
C=[N+]([O-])[O-].CC(=O)CCl>>C/C([O-])=C/Cl.C[N+](=O)[O-]  17  +1